Loss of ethane, calculated reaction energy and barrier (gas phase, no zero-point energy; products apart; closed-shell steps only; machine-learned potential)

(reaction energy, barrier; kcal/mol)
- CCC/C(=N\C)C(C)(Br)C#N → C=NC(=C)C(C)(Br)C#N.CC: 24.2 ± 0.8, 84.0 ± 0.8
- CCC(CC)NNC → CC.CC/C=N/NC: 9.9 ± 0.6, 84.1 ± 2.1
- CCOC(C)C[SiH2]C=N → CC.CC(=O)C[SiH2]C=N: -2.9 ± 0.6, 87.7 ± 0.6
- CCC(O)Br → CC.O=CBr: 13.3 ± 0.3, 91.1 ± 0.3
- CC[C@H](O)[C@@](C)(O)Cl → CC.CC(O)(Cl)C=O: 18.1 ± 0.6, 95.6 ± 0.6
- C=CC(N)(CC)C(=S)CCl → C=CC(=N)C(=S)CCl.CC: 15.8 ± 0.7, 107.4 ± 0.8